Calculated reactions, lowest barriers found (electronic energies, gas phase; relative to the pair in contact; products in contact; ±0.7 kcal/mol)

Reactant: C=[N+]([O-])[O-].O/C=C/B(O)O
Product: O=[N+]([O-])CC(O)C=[B-](O)O
Barrier: 27 kcal/mol
Reaction energy: 16 kcal/mol

Reactant: C=[N+]([O-])[O-].O/C=C/B(O)O
Product: C[N+](=O)[O-].OC=C=[B-](O)O
Barrier: 50 kcal/mol
Reaction energy: 48 kcal/mol